[1,3] hydrogen shift: 15 computed examples (electronic energies, gas phase; closed-shell steps only; from a machine-learned potential)

(barrier, reaction energy; eV)
- COC(O)C(=O)CC(F)F → CO/C(O)=C(/O)CC(F)F: 3.55 ± 0.03, 0.49 ± 0.03
- C=C(C)C(O)C(C)=O → C=C(C)C(O)C(=C)O: 3.21 ± 0.02, 0.67 ± 0.01
- O=CC(O)C(=O)COC(F)(F)F → O=CC(O)/C(O)=C\OC(F)(F)F: 3.12 ± 0.04, 0.33 ± 0.04
- NC(=O)C(O)C(=O)CF → NC(=O)/C(O)=C(\O)CF: 3.04 ± 0.03, 0.04 ± 0.03
- O=C(CCl)[C@@H](O)[C@H]1CO1 → O/C(=C/Cl)[C@@H](O)[C@H]1CO1: 3.03 ± 0.03, 0.33 ± 0.03
- COC(=O)CC(=O)C(O)CN → COC(=O)/C=C(\O)C(O)CN: 2.89 ± 0.03, 0.01 ± 0.03
- CC(=O)CC(=O)CO → C/C(O)=C/C(=O)CO: 2.65 ± 0.01, -0.19 ± 0.01
- O=C(CCl)C(O)CO → OCC(O)/C(O)=C\Cl: 3.05 ± 0.03, 0.61 ± 0.02
- N#CC(O)C(=O)CCF → N#CC(O)/C(O)=C/CF: 3.16 ± 0.03, 0.44 ± 0.03
- COC(O)C(=O)CC(F)F → COC(O)/C(O)=C/C(F)F: 3.29 ± 0.03, 0.44 ± 0.03
- COCC(O)C(=O)CC#N → COCC(O)/C(O)=C/C#N: 2.94 ± 0.03, 0.13 ± 0.03
- C#CC1(NC)CCPC(=S)C1 → C#CC1(NC)C=C(S)PCC1: 2.66 ± 0.03, 0.20 ± 0.03
- CC(=O)C(O)C1CCC1 → C=C(O)C(O)C1CCC1: 3.22 ± 0.02, 0.61 ± 0.02
- CC(O)C(=O)CP(C)C → CC(O)/C(O)=C/P(C)C: 3.05 ± 0.03, 0.37 ± 0.03
- NC(=O)CC(=O)CO → [NH3+]/C([O-])=C\C(=O)CO: 2.77 ± 0.02, 0.87 ± 0.02